Calculated reaction energies (electronic energies, gas phase; reactants and products apart; ±0.7 kcal/mol)

reaction, reaction energy (kcal/mol)
O/N=C(/Cl)OC#CONS >> N=[SH]C(=C=O)O/C(Cl)=N\O  -42.1
CC(=N)NCCl >> C=NC(C)=N.Cl  23.3
CC(=N)NCCl >> C=N.CC#N.Cl  30.2
CC(=N)NCCl >> C=C(N)NCCl  10.0
CC(=N)NCCl >> C=C=N.NCCl  37.2
CC(=N)NCCl >> C.N=C=NCCl  23.7
C=C(C)OP.C=C1CCP1 >> CC(C)(CC1=PCC1)OP  -29.4
C=C(C)OP.C=C1CCP1 >> C=C(CC1(C)CCP1)OP  -27.0
C=C(C)OP.C=C1CCP1 >> CC(C)(CC1=CCP1)OP  -26.8
CC1=C(SCCF)CCCC1 >> C=CF.CC1CCCCC1=S  21.6
CC1=C(SCCF)CCCC1 >> C=CSC1=C(C)CCCC1.F  12.4
CC1=C(SCCF)CCCC1 >> C=C1CCCCC1=S.CCF  19.8
COC/C=C/CBr >> C=CCCBr.C=O  9.7
COC/C=C/CBr >> Br.C=C/C=C\OC  14.3
COC/C=C/CBr >> Br.C=C/C=C/OC  12.5
COC/C=C/CBr >> Br.C=C=CCOC  31.8
COC/C=C/CBr >> C=C=CCBr.CO  27.2
COC/C=C/CBr >> C=C/C=C/Br.CO  14.3
COC/C=C/CBr >> C.O=C/C=C/CBr  -4.0
COC(C)N(O)C(=O)C=O >> COC(C)O/C(C=O)=N/O  8.8
COC(C)N(O)C(=O)C=O >> COC(C)[NH+]([O-])C(=O)C=O  25.9
COC(C)N(O)C(=O)C=O >> COC(C)N=O.O=C=CO  58.9
COC(C)N(O)C(=O)C=O >> COC(C)N=C=O.O=CO  -46.0
COC(C)N(O)C(=O)C=O >> CO[C@@H](C)N1O[C@]1(O)C=O  16.0
COC(C)N(O)C(=O)C=O >> CO/C(C)=N/C(=O)C=O.O  -33.3
COC(C)N(O)C(=O)C=O >> CO/C(C)=N/O.O=CC=O  18.6